Easiest reactions found, calculated (electronic energies, gas phase; relative to separate molecules; from a machine-learned potential, ±0.6 kcal/mol)

{
 "reactant": "C=CC(C)=O.CN(C)C",
 "reactions_kcal_mol": [
  {
   "product": "C/C(O)=C/CCN(C)C",
   "barrier": 43.6,
   "reaction_energy": -13.1,
   "type": "addition"
  },
  {
   "product": "CC(=O)C(C)CN(C)C",
   "barrier": 58.0,
   "reaction_energy": -24.9
  }
 ]
}